Computed reactions, easiest found (electronic energies, gas phase; ±3 kJ/mol)

NNC1(CF)OC=C1F
- NN/C(CF)=C(\F)C=O: reaction energy -119 kJ/mol, barrier 41 kJ/mol  (ring opening)
- NN/C(CF)=C(/F)C=O: reaction energy -125 kJ/mol, barrier 72 kJ/mol  (ring opening)